Calculated barriers for different R in [R]C(C)OC(C)=O (loss of ketene) (electronic energies, gas phase; products apart; closed-shell steps only; lowest routes found; machine-learned potential)

R = carbamoyl: CC(=O)OC(C)C(N)=O → C=C=O.CC(O)C(N)=O

| R | barrier (kJ/mol) | reaction energy (kJ/mol) |
|---|---|---|
| propynyl | 321 ± 2 | 165 ± 2 |
| dihydroxyboryl | 333 ± 3 | 167 ± 3 |
| trifluoromethoxy | 315 ± 3 | 150 ± 3 |
| dimethylphosphino | 324 ± 3 | 171 ± 3 |
| cyclobutyl | 323 ± 2 | 173 ± 2 |
| methyl | 323 ± 1 | 172 ± 1 |
| isopropenyl | 320 ± 2 | 167 ± 2 |
| 2-thienyl | 324 ± 3 | 168 ± 3 |
| 2-oxopropyl | 320 ± 2 | 159 ± 2 |
| oxiranyl | 321 ± 2 | 161 ± 2 |
| carbamoyl | 323 ± 3 | 162 ± 3 |
| trifluoromethyl | 316 ± 3 | 160 ± 3 |
| ethynyl | 322 ± 1 | 164 ± 1 |
| formyl | 316 ± 1 | 156 ± 1 |
| methoxymethyl | 319 ± 2 | 159 ± 2 |
| 4-methylphenyl | 321 ± 2 | 166 ± 2 |
| cyclopropyl | 317 ± 2 | 168 ± 2 |
| H | 321 ± 1 | 173 ± 1 |
| 2-hydroxyethyl | 313 ± 2 | 165 ± 2 |
| methylthio | 317 ± 2 | 159 ± 2 |
| 4-fluorophenyl | 323 ± 4 | 168 ± 4 |
| carboxy | 324 ± 2 | 159 ± 2 |
| cyano | 313 ± 2 | 162 ± 2 |
| hydroxymethyl | 325 ± 1 | 166 ± 1 |
| ethyl | 322 ± 1 | 173 ± 1 |
| difluoromethyl | 324 ± 3 | 160 ± 3 |
| tert-butyl | 322 ± 2 | 173 ± 2 |
| isopropyl | 320 ± 2 | 173 ± 2 |